Calculated barriers (electronic energies, gas phase)

**C=C(C)CC(=O)N(C)CC#N**
  CN1C=C=NC(C)(C)CC1=O   activation energy 55 ± 1 kcal/mol
  C=C1CC(O)(N(C)CC#N)C1   activation energy 68 ± 1 kcal/mol
  C=C(C)C=C=O.CNCC#N   activation energy 68 ± 1 kcal/mol
  C=C=N.C=NC(=O)CC(=C)C   activation energy 78 ± 1 kcal/mol
  CC1=CC(N(C)CC#N)OC1   activation energy 87 ± 2 kcal/mol
  C=C(C)CC1(O)N=C=CN1C   activation energy 102 ± 2 kcal/mol